Computed reactant, transition state and product (electronic energies, gas phase; ±0.7 kcal/mol)

C[C@@]1(CN)OC=N[C@@]1(O)Cl → CC1(CN)OC=NC1=O.Cl (loss of hydrogen chloride)

Start (Å)
C -1.068 1.332 -1.043
C -0.417 0.321 -0.130
C 0.842 0.916 0.507
N 1.424 0.051 1.521
O -1.334 -0.003 0.946
C -1.211 -1.324 1.130
N -0.571 -2.025 0.282
C -0.144 -1.087 -0.728
O 1.184 -1.221 -1.067
Cl -1.148 -1.431 -2.209
H -1.199 2.271 -0.508
H -0.436 1.506 -1.912
H -2.035 0.978 -1.382
H 0.523 1.838 0.992
H 1.524 1.181 -0.306
H 2.027 0.585 2.129
H 1.980 -0.672 1.089
H -1.696 -1.716 2.010
H 1.321 -2.144 -1.301

Saddle point (Å), 24.5 kcal/mol above the start
C -0.921 1.220 -1.093
C -0.354 0.264 -0.082
C 0.889 0.875 0.625
N 1.350 0.069 1.734
O -1.325 -0.002 0.965
C -1.198 -1.271 1.228
N -0.418 -2.006 0.474
C 0.039 -1.148 -0.449
O 1.036 -1.441 -1.228
Cl -1.227 -1.411 -2.738
H -1.092 2.184 -0.615
H -0.209 1.338 -1.907
H -1.836 0.823 -1.516
H 0.574 1.847 0.999
H 1.626 1.027 -0.167
H 1.789 0.640 2.439
H 2.014 -0.635 1.442
H -1.774 -1.653 2.058
H 0.604 -1.366 -2.148

Product (Å), -7.5 kcal/mol from the start
C -1.473 0.754 -0.807
C -0.504 0.139 0.180
C 0.814 0.895 0.268
N 1.735 0.217 1.170
O -1.111 0.121 1.497
C -1.152 -1.159 1.846
N -0.729 -2.068 1.038
C -0.271 -1.348 -0.069
O 0.245 -1.824 -1.055
Cl 1.350 -0.131 -3.409
H -1.650 1.797 -0.549
H -1.049 0.703 -1.808
H -2.421 0.219 -0.797
H 0.592 1.888 0.660
H 1.191 1.012 -0.751
H 2.380 0.873 1.583
H 2.286 -0.470 0.673
H -1.566 -1.357 2.824
H 0.899 -0.909 -2.471

Changing bonds at start, saddle and product (Å; atoms numbered as listed): C8–Cl10 1.82, 2.63, 3.91; O9–H19 0.96, 1.02, 1.81; Cl10–H19 2.73, 1.92, 1.30